Isomers by computed energy, kJ/mol (gas phase, no zero-point energy; best shapes found; machine-learned potential, ±3 kJ/mol)

isomer,energy
COC(=O)C(=O)B(O)O,0
COC(=C=O)OB(O)O,72
COC1(B(O)O)OC1=O,109
COC(=O)C1(O)OB1O,128
COC1(O)OB(O)C1=O,140

isomer,energy
C=C/C(CCC)=N\N,0
C/C=C(/CCC)N=N,12
CCCC1=NNC1C,33

isomer,energy
CC(=O)C(=C=O)CC(F)(F)F,0
O=C1CC(=O)C1CC(F)(F)F,45
CC1=C(CC(F)(F)F)C(=O)O1,53
C=C(O)C(=C=O)CC(F)(F)F,75
O=C/C(CC(F)(F)F)=C1\CO1,152
C/C(O)=C1\C(=O)C1C(F)(F)F,163

isomer,energy
CCC(=O)/C(=C/F)OC,0
COC1(CF)CCC1=O,20
COC1(CF)CC=C1O,72